Easiest reactions found, calculated (electronic energies, gas phase; relative to separate molecules; from a machine-learned potential, ±0.5 kcal/mol)

{
  "reactant": "C=CC(=O)CC.C=CC=C",
  "reactions_kcal_mol": [
    {
      "product": "C=CC1CCC=C(CC)O1",
      "reaction_energy": -25,
      "barrier": 24,
      "type": "[4+2] cycloaddition"
    },
    {
      "product": "C=CC1CC=C(CC)OC1",
      "reaction_energy": -24,
      "barrier": 29,
      "type": "[4+2] cycloaddition"
    },
    {
      "product": "C=CC1(CC)CC=CCO1",
      "reaction_energy": -18,
      "barrier": 32,
      "type": "[4+2] cycloaddition"
    },
    {
      "product": "C=C/C(=C/C)OC(C)C=C",
      "reaction_energy": -4,
      "barrier": 38,
      "type": "addition"
    },
    {
      "product": "C=CC(=C)C/C=C(\\O)CC",
      "reaction_energy": -15,
      "barrier": 44,
      "type": "addition"
    }
  ]
}

{
  "reactant": "C=CC(=O)CCC(C)=O.C=CC=C",
  "reactions_kcal_mol": [
    {
      "product": "CC(=O)CCC(=O)C1CC=CCC1",
      "reaction_energy": -42,
      "barrier": 18,
      "type": "[4+2] cycloaddition"
    },
    {
      "product": "C=CCCO/C(C=C)=C\\CC(C)=O",
      "reaction_energy": 0,
      "barrier": 46,
      "type": "addition"
    },
    {
      "product": "C=CCCOC(=C)CCC(=O)C=C",
      "reaction_energy": 2,
      "barrier": 49,
      "type": "addition"
    }
  ]
}